[1,5] hydrogen shift: 10 computed examples (electronic energies, gas phase; closed-shell steps only)

reaction energy, barrier in kcal/mol
OC1(F)C=CC=CCC1 | OC1(F)CC=CC=CC1 | -1.8 ± 0.6 | 35.0 ± 0.6
CC1=C(O)COC=C1F | CC1=C(F)COCC1=O | -15.3 ± 0.6 | 72.8 ± 0.6
CC1=NC(=S)OC1C | Cc1nc(S)oc1C | -3.6 ± 0.6 | 73.0 ± 0.6
CCC1=C(C(=O)O)C1 | C/C=C1\CC1=C(O)O | 19.6 ± 0.3 | 47.1 ± 0.3
CN/C=C(\C#CF)SC | C/N=C/C(=C=CF)SC | -13.6 ± 0.6 | 35.3 ± 0.7
FC1C=C(C#CCl)N=NC1 | FC1=CC(C#CCl)=NNC1 | -10.8 ± 0.7 | 44.6 ± 0.7
CC1=C(O)COC=C1F | CC1=C(F)COC=C1O | 0.6 ± 0.6 | 46.5 ± 0.6
CC1=CNP2CN=C12 | CC1=C2N=CP2NC1 | 9.4 ± 0.6 | 55.6 ± 0.6
CC/C(C#CN)=C/N | CCC(=C=C=N)CN | 9.0 ± 0.6 | 75.6 ± 0.6
COCCc1ccccc1 | COCC=C1C=CCC=C1 | 28.5 ± 0.4 | 101.1 ± 0.4